Calculated reaction energies (electronic energies, gas phase; reactants and products apart; closed-shell steps only; machine-learned potential)

{"reactant": "CS(=O)(=O)OCc1ccc(Cl)cc1.O=COO", "reactions_kcal_mol": [{"product": "C=S(=O)(OCc1ccc(Cl)cc1)OC(O)OO", "reaction_energy": 50.5, "error": 1.2, "type": "addition"}]}

{"reactant": "COS(C)(=O)=O.[SiH4]", "reactions_kcal_mol": [{"product": "CO[SH](C)(=O)O[SiH3]", "reaction_energy": 25.8, "error": 0.6, "type": "addition"}, {"product": "CO[SiH3].C[SH](=O)=O", "reaction_energy": -13.5, "error": 0.5}, {"product": "COS(C)(=O)(O)[SiH3]", "reaction_energy": 52.3, "error": 0.5, "type": "addition"}, {"product": "COS(=O)(=O)C[SiH3].[H][H]", "reaction_energy": 5.4, "error": 0.5}, {"product": "CS(=O)(=O)OC[SiH3].[H][H]", "reaction_energy": 8.4, "error": 0.5}]}

{"reactant": "ClC/N=C1\\CCCOC1", "reactions_kcal_mol": [{"product": "C=NC1=CCCOC1.Cl", "reaction_energy": 17.1, "error": 0.6, "type": "loss of hydrogen chloride"}, {"product": "ClCNC1=COCCC1", "reaction_energy": -2.9, "error": 0.7, "type": "[1,3] hydrogen shift"}, {"product": "C=C(CCC=O)NCCl", "reaction_energy": -1.4, "error": 0.6}, {"product": "C=CC/C(CO)=N\\CCl", "reaction_energy": 9.4, "error": 0.7}, {"product": "C=C(COCC)/N=C\\Cl", "reaction_energy": 15.8, "error": 0.6}]}

{"reactant": "O[C@@H]1C[C@@H]1CS", "reactions_kcal_mol": [{"product": "C=CCC=O.S", "reaction_energy": 4.7, "error": 0.4, "type": "loss of hydrogen sulfide"}, {"product": "C[C@@H](O)[C@H]1CS1", "reaction_energy": -14.5, "error": 0.4}, {"product": "C=C(CO)CS", "reaction_energy": -6.4, "error": 0.4}, {"product": "CC(C=O)CS", "reaction_energy": -18.4, "error": 0.4}, {"product": "O=CCCCS", "reaction_energy": -17.7, "error": 0.4}, {"product": "O.SCC1C=C1", "reaction_energy": 38.1, "error": 0.4, "type": "loss of water"}, {"product": "OC(S)C1CC1", "reaction_energy": -2.0, "error": 0.4}]}

{"reactant": "C#CCSC(=C)C(CC)[SiH2]O", "reactions_kcal_mol": [{"product": "C=C=CCC(=S)C(CC)[SiH2]O", "reaction_energy": -8.5, "error": 0.8, "type": "[3,3] sigmatropic shift"}, {"product": "C#CCS.C=C=C(CC)[SiH2]O", "reaction_energy": 33.4, "error": 0.8}, {"product": "C#CCS[C@@H]1CO[SiH2][C@@H]1CC", "reaction_energy": 0.2, "error": 0.8}]}

{"reactant": "C=CCc1ccnc(O)c1", "reactions_kcal_mol": [{"product": "C=CCc1cc[nH]c(=O)c1", "reaction_energy": 0.1, "error": 0.7, "type": "hydrogen shift"}, {"product": "Oc1cc(C2CC2)ccn1", "reaction_energy": 4.2, "error": 0.7}, {"product": "C=C/C=C1/C=CN=C(O)C1", "reaction_energy": 18.9, "error": 0.7, "type": "hydrogen shift"}, {"product": "C=C/C=C1\\C=C(O)N=CC1", "reaction_energy": 28.1, "error": 0.7, "type": "[1,3] hydrogen shift"}]}

{"reactant": "CCN1C(=O)C1(C)Br", "reactions_kcal_mol": [{"product": "CC/N=C(\\C)C(=O)Br", "reaction_energy": -21.0, "error": 0.6}, {"product": "CC/N=C(/C)Br.[C-]#[O+]", "reaction_energy": -20.1, "error": 0.6, "type": "retro-[2+1] cycloaddition"}, {"product": "C/C=N\\C(O)=C(/C)Br", "reaction_energy": -10.4, "error": 0.6}, {"product": "C=C.CC1(Br)N=C1O", "reaction_energy": 32.3, "error": 0.6, "type": "loss of ethylene"}]}

{"reactant": "C=C(OC)C(S)Cl", "reactions_kcal_mol": [{"product": "C=C(C=S)OC.Cl", "reaction_energy": 13.1, "error": 0.5, "type": "loss of hydrogen chloride"}, {"product": "CO[C@@]1(C)S[C@@H]1Cl", "reaction_energy": -2.6, "error": 0.5}, {"product": "C=C=C(S)Cl.CO", "reaction_energy": 35.3, "error": 0.5, "type": "loss of methanol"}, {"product": "CCC(=O)C(S)Cl", "reaction_energy": -21.1, "error": 0.5, "type": "[1,3] shift of a group"}, {"product": "C#CC(S)Cl.CO", "reaction_energy": 38.8, "error": 0.5, "type": "loss of methanol"}]}

{"reactant": "CN(C)C(=C=O)C=O", "reactions_kcal_mol": [{"product": "CN(C)C1=COC1=O", "reaction_energy": 11.2, "error": 0.6, "type": "ring closure (ring of 4)"}, {"product": "C=NC.O=CC#CO", "reaction_energy": 47.5, "error": 0.6}, {"product": "CN(C)C=C=O.[C-]#[O+]", "reaction_energy": 7.9, "error": 0.6, "type": "loss of carbon monoxide"}]}

{"reactant": "COS(C)(=O)=O.O=[N+]([O-])O", "reactions_kcal_mol": [{"product": "CO[N+](=O)[O-].CS(=O)(=O)O", "reaction_energy": -1.6, "error": 0.7}]}

{"reactant": "O=C=NC(=O)S.[SiH3][C@@H]1C[C@@H]1Cl", "reactions_kcal_mol": [{"product": "O=C/N=C(/S)O[SiH2][C@@H]1C[C@@H]1Cl", "reaction_energy": -26.0, "error": 0.8, "type": "addition"}]}

{"reactant": "CC1=C(CNO)C(C)CC1", "reactions_kcal_mol": [{"product": "C=C1CCC(C)C1=C.NO", "reaction_energy": 21.7, "error": 0.7}, {"product": "CC1=C(C=N)C(C)CC1.O", "reaction_energy": -28.9, "error": 0.7, "type": "loss of water"}, {"product": "C/C=C(C)\\C(=C\\C)CNO", "reaction_energy": 18.3, "error": 0.7}, {"product": "C=C1[C@@H](C)CC[C@@]1(C)ON", "reaction_energy": 4.8, "error": 0.7}]}